Computed reactions, easiest found (electronic energies, gas phase; products apart; closed-shell steps only)

Reactions of CCCC1(C)OCCN1CC
→ CC/C=C(\C)N(CC)CCO: activation energy 2.64 ± 0.03 eV   ΔE = 0.55 ± 0.03 eV

Reactions of COCOC(C)(S)SC
→ COCOC(C)=S.CS: activation energy 1.49 ± 0.03 eV   ΔE = 0.21 ± 0.03 eV
→ COCO.CSC(C)=S: activation energy 1.65 ± 0.03 eV   ΔE = 0.02 ± 0.03 eV
→ C=C(OCOC)SC.S: activation energy 2.08 ± 0.03 eV   ΔE = 0.81 ± 0.03 eV
→ COCOC(C)(C)SS: activation energy 2.96 ± 0.03 eV   ΔE = -0.41 ± 0.03 eV
→ COCOC(CS)SC: activation energy 3.63 ± 0.03 eV   ΔE = 0.06 ± 0.03 eV
→ C.COCOC(=S)SC: activation energy 3.69 ± 0.09 eV   ΔE = 0.06 ± 0.03 eV

Reactions of C=CC1OCCC1(C)C
→ C=C(C)CCO/C=C/C: activation energy 2.57 ± 0.02 eV   ΔE = 0.64 ± 0.02 eV
→ C[C@@H]1[C@H]2CC(C)(C)[C@@H]1O2: activation energy 2.94 ± 0.09 eV   ΔE = 0.38 ± 0.02 eV
→ CC1(C)CCCC1C=O: activation energy 3.72 ± 0.02 eV   ΔE = -0.73 ± 0.02 eV
→ C[C@H]1C[C@]2(C)CCO[C@H]12: activation energy 4.32 ± 0.02 eV   ΔE = 0.00 ± 0.02 eV
→ C[C@]12CCC[C@H]1OCC2: activation energy 4.51 ± 0.02 eV   ΔE = -0.80 ± 0.02 eV

Reactions of C=CC(C)(C)N(C)CO
→ C=NCO.CC=C(C)C: activation energy 1.98 ± 0.03 eV   ΔE = 0.51 ± 0.03 eV
→ CC1OCN(C)C1(C)C: activation energy 2.26 ± 0.03 eV   ΔE = -0.66 ± 0.03 eV
→ C=NC.CC(C)=CCO: activation energy 2.77 ± 0.03 eV   ΔE = 0.67 ± 0.03 eV